Computed reactions and their energies (gas phase, no zero-point energy; products apart; closed-shell steps only; machine-learned potential, ±0.6 kcal/mol)

From CC(=N)C(O)C(C)(C)F

| product | reaction energy (kcal/mol) | kind |
|---|---|---|
| C=C(C)C(O)C(C)=N.F | 18.3 | loss of hydrogen fluoride |
| CC(=N)C(O)=C(C)C.F | 13.8 | loss of hydrogen fluoride |
| C.CC(C)(F)C(O)C#N | 11.3 | loss of methane |
| CC(C)(F)C=O.CC=N | 23.4 |  |